Computed reactions, easiest found (electronic energies, gas phase; reactants and products apart; closed-shell steps only; ±3 kJ/mol)

reaction, reaction energy, barrier (kJ/mol)
CO[C@](C)(F)O[C@H](O)CBr>>COC(C)(O)F.O=CCBr,57,200
CO[C@](C)(F)O[C@H](O)CBr>>CO[C@](C)(F)OC[C@H](O)Br,25,232
CO[C@](C)(F)O[C@H](O)CBr>>C=C(F)OC.OC(O)CBr,120,287
CO[C@](C)(F)O[C@H](O)CBr>>Br.C=C(O)OC(C)(F)OC,82,307
CO[C@](C)(F)O[C@H](O)CBr>>COC(C)(F)O/C=C/Br.O,95,318
CO[C@](C)(F)O[C@H](O)CBr>>COC(C)F.O=C(O)CBr,9,326
CO[C@](C)(F)O[C@H](O)CBr>>C=C(F)OC(O)CBr.CO,144,333
CO[C@](C)(F)O[C@H](O)CBr>>CBr.COC(C)(F)OC=O,28,406
CCC(=O)P(O)O>>CCC1(O)OP1O,67,154
CCC(=O)P(O)O>>CCC(=O)P([O-])[OH2+],117,173
CCC(=O)P(O)O>>CCC=O.O=PO,27,269
CCC(=O)P(O)O>>C/C=C(/O)P(O)O,42,302
CCC(=O)P(O)O>>C/C=C(\O)P(O)O,40,317
CCC(=O)P(O)O>>O.O=C1CCP1O,155,330
CC1(P)SNCCC1=N>>C[C-]1[S+]=NCCC1=N.P,148,262
CC1(P)SNCCC1=N>>CC(=P)C(=N)CCNS,84,276
CC1(P)SNCCC1=N>>C=C(P)C(=N)CCNS,95,327
CC1(P)SNCCC1=N>>CC(P)SNCCC#N,20,409
CC1(P)SNCCC1=N>>C=NSC(C)(P)C(C)=N,73,438
CC(C)=C=S.CP1C=CC1S>>CC(C)=CSC1C=C(S)P1C,-121,110
C=C1CCN([SiH2]C)C1>>C=C1[CH-]C[NH+]([SiH2]C)C1,253,291
COC(F)=S.FP1CN1>>COP(F)CNC(F)=S,-172,121
COC(F)=S.FP1CN1>>COC(F)(S)N1CP1F,-35,129
COC(F)=S.FP1CN1>>COC(=S)N1CP1F.F,-54,149